Easiest reactions found, calculated (gas phase, electronic energies; relative to separate molecules; products apart, ions in contact)

C=CC=C=O.NN

| product | barrier (kcal/mol) | reaction energy (kcal/mol) |
|---|---|---|
| C=CCC(=O)NN | 34.1 ± 0.5 | -40.3 ± 0.5 |
| C=C/C=C/[O-].N=[NH2+] | 47.1 ± 2.1 | 32.6 ± 2.1 |
| C/C=C/C(=O)NN | 53.5 ± 0.5 | -44.4 ± 0.5 |

Br.C=C=O

| product | barrier (kcal/mol) | reaction energy (kcal/mol) |
|---|---|---|
| CC(=O)Br | 13.8 ± 0.3 | -29.5 ± 0.4 |
| C=C(O)Br | 37.1 ± 0.3 | -8.3 ± 0.4 |

C=C/C=C\OC.O=C=CS

| product | barrier (kcal/mol) | reaction energy (kcal/mol) |
|---|---|---|
| C=C[C@H]1[C@H](S)C(=O)[C@H]1OC | 17.2 ± 0.8 | -18.4 ± 0.7 |
| C=CC(COC)C(=O)C=S | 24.4 ± 0.7 | -21.1 ± 0.7 |
| C=CCC(OC)C(=O)C=S | 26.7 ± 0.7 | -19.2 ± 0.7 |
| CO/C=C\CCC(=O)C=S | 28.7 ± 0.7 | -24.8 ± 0.7 |
| CO[C@H]1C=CC[C@H](S)C1=O | 35.9 ± 0.7 | -43.4 ± 0.7 |

CN(C)/C=C\[SiH3].NO

| product | barrier (kcal/mol) | reaction energy (kcal/mol) |
|---|---|---|
| CN(C)/C=C\[SiH2]ON.[H][H] | 38.5 ± 0.6 | -17.9 ± 0.6 |
| C=CN(C)C.ON[SiH3] | 47.4 ± 0.6 | -7.9 ± 0.6 |
| CN(C)CC([SiH3])NO | 59.7 ± 0.6 | -13.8 ± 0.6 |